Calculated reactions (gas phase, no zero-point energy; products apart; ±2 kcal/mol)

O=[CH:1][O:2][C:3](=O)N=[S:4] → O=[C:1]=[O:2].O=[C:3]=N[SH:4] (loss of carbon dioxide): broken C1-H5, O2-C3; formed S4-H5; Ea = 29.5 kcal/mol   energy change -45.6 kcal/mol

O=CO[C:1](N=[S:3])=[O:2] → O=CO[C:1]12N=[S:3]1[O:2]2 (rearrangement): formed C1-S3, O2-S3; Ea = 32.3 kcal/mol   energy change 7.0 kcal/mol

O=C[O:1][C:2](=O)N=[S:3] → O=C[O:1][S:3]N=[C:2]=O ([1,3] shift of a group): broken O1-C2; formed O1-S3; Ea = 38.5 kcal/mol   energy change -18.6 kcal/mol